Easiest reactions found, calculated (gas phase, no zero-point energy; products apart)

product, reaction energy, barrier (kJ/mol)

**CCC(=O)N(C)SC**
C=S.CC/C(O)=N\C	124 ± 2	188 ± 2
C=S.CC/C(O)=N/C	128 ± 2	232 ± 2
C=S.CCC(=O)NC	67 ± 2	268 ± 2
C/C=C(\O)N(C)SC	91 ± 2	299 ± 2
CC=C=O.CNSC	177 ± 2	319 ± 2

---

**CN(CO)OCCO**
C=O.CNOCCO	88 ± 2	192 ± 2
C=NCO.OCCO	-55 ± 2	249 ± 2
C=CON(C)CO.O	45 ± 2	320 ± 2

---

**CC(C)C1N=CC1=O**
CC(C)/C=N/C=C=O	0 ± 2	130 ± 2
C#N.CC(C)C=C=O	16 ± 2	170 ± 9
[C-]#[N+]C(C=O)C(C)C	-7 ± 2	251 ± 4
C=CC.O=C1C=NC1	119 ± 2	254 ± 2
CC(C)[C@H]1N2[C][C@]12O	248 ± 2	403 ± 2
CC(C)C1=NC=C1O	169 ± 2	411 ± 2

---

**OCN1C=NCC1**
C1=NCCN1.C=O	78 ± 2	202 ± 2
C1=NC=NC1.CO	77 ± 2	324 ± 9
[C-]#[N+]CCNCO	81 ± 2	340 ± 2
C/C=N\C=N\CO	54 ± 2	347 ± 2